Hydrogen transfer between molecules: 4 computed examples (gas phase, electronic energies; relative to the pair in contact; products in contact; ±0.03 eV)

reaction energy, barrier in eV
C=[N+]([O-])[O-].CC(=O)S(C)=O → C=C([O-])S(C)=O.C[N+](=O)[O-]: -0.16, 0.89
C=CCCC(=O)Cl.C=[N+]([O-])[O-] → C=CC/C=C(\[O-])Cl.C[N+](=O)[O-]: -0.14, 0.67
C=[N+]([O-])[O-].CC(=O)S(C)=O → C=C([O-])S(C)=O.C=[N+]([O-])O: 0.63, 0.73
C=CCCC(=O)Cl.C=[N+]([O-])[O-] → C=CC/C=C(\[O-])Cl.C=[N+]([O-])O: 0.47, 0.55